Isomers by computed energy, kJ/mol (gas phase, electronic energies; best shapes found; from a machine-learned potential, ±2 kJ/mol)

isomer,energy
CC/N=C/C(C)O,0
CCN/C=C(\C)O,28
CCN[C@H]1O[C@@H]1C,65